[1,3] hydrogen shift, calculated reaction energy and barrier (gas phase, electronic energies; closed-shell steps only; machine-learned potential)

(reaction energy, barrier; kcal/mol)
O=C(CC(=O)B(O)O)B(O)O>>O=C(/C=C(/O)B(O)O)B(O)O  3.1 ± 0.8  59.9 ± 0.8
C=CCC(=O)CC=O>>C=CC/C(O)=C/C=O  -5.1 ± 0.3  58.8 ± 0.3
N#CC(=O)CC=O>>N#CC(=O)/C=C\O  -7.3 ± 0.5  59.0 ± 0.5
O=CCC(=O)CCl>>O=C/C=C(\O)CCl  -4.2 ± 0.5  61.8 ± 0.5
CC(=O)C(=O)CC(=O)CO>>CC(=O)C(=O)/C=C(\O)CO  -2.0 ± 0.4  60.1 ± 0.4
C[C@@](CF)([SiH2]S)[C@H](N)S>>C[C@@](CF)([SiH2]S)[C@H]([NH3+])[S-]  12.3 ± 0.6  28.1 ± 0.6
CC(=O)CC(=O)B(O)O>>C=C(O)CC(=O)B(O)O  12.7 ± 0.6  71.7 ± 0.7
NCC(=O)CC(=O)S>>NC/C(O)=C/C(=O)S  -3.2 ± 0.6  60.8 ± 0.6
CC(=O)[SiH](O)CCl>>C=C(O)[SiH](O)CCl  6.7 ± 0.5  67.5 ± 0.5
CC(O)C(O)=C=CN>>CC(O)C(=O)/C=C\N  -38.6 ± 0.6  37.9 ± 0.6